Lowest calculated barriers found (electronic energies, gas phase; reactants and products apart; closed-shell steps only)

C[C@@H](CCl)[C@@](C)(F)CO
1. C/C(=C/O)C(C)CCl.F; reaction energy 59 ± 3 kJ/mol, Ea = 253 ± 3 kJ/mol
2. C/C(=C\O)C(C)CCl.F; reaction energy 58 ± 3 kJ/mol, Ea = 255 ± 3 kJ/mol
3. C=C(CO)C(C)CCl.F; reaction energy 79 ± 3 kJ/mol, Ea = 259 ± 3 kJ/mol
4. C=C(C)C(C)(F)CO.Cl; reaction energy 72 ± 3 kJ/mol, Ea = 259 ± 3 kJ/mol
5. C/C(CO)=C(\C)CCl.F; reaction energy 72 ± 3 kJ/mol, Ea = 264 ± 3 kJ/mol
6. CC[C@@H](Cl)[C@@](C)(F)CO; reaction energy -6 ± 3 kJ/mol, Ea = 308 ± 3 kJ/mol
7. C=C(F)CO.CCCCl; reaction energy 120 ± 3 kJ/mol, Ea = 380 ± 9 kJ/mol
8. CC[C@@](O)(F)[C@@H](C)CCl; reaction energy -28 ± 3 kJ/mol, Ea = 454 ± 3 kJ/mol

* * *

C=C1CPC1=S.CCC1(O)CO1
1. CCC1(OCC2=C(S)PC2)CO1; reaction energy -42 ± 4 kJ/mol, Ea = 99 ± 4 kJ/mol
2. CC[C@@]1(O)O[C@@H]1CC1=C(S)PC1; reaction energy -109 ± 4 kJ/mol, Ea = 161 ± 4 kJ/mol
3. CC[C@@]1(O)O[C@H]1SC1=C(C)CP1; reaction energy -100 ± 4 kJ/mol, Ea = 186 ± 4 kJ/mol
4. CC[C@@]1(OC[C@@H]2CPC2=S)CO1; reaction energy -48 ± 4 kJ/mol, Ea = 187 ± 4 kJ/mol
5. C[C@@H](CC1=C(S)PC1)[C@@]1(O)CO1; reaction energy -93 ± 4 kJ/mol, Ea = 197 ± 4 kJ/mol
6. C=C(C=S)CPOC1(CC)CO1; reaction energy -110 ± 4 kJ/mol, Ea = 257 ± 9 kJ/mol

* * *

C[C@@H](N)[C@H](F)C=O
1. CC=N.O/C=C/F; reaction energy 138 ± 2 kJ/mol, Ea = 186 ± 2 kJ/mol
2. C[C@H]1N[C@H](O)[C@H]1F; reaction energy 44 ± 2 kJ/mol, Ea = 210 ± 2 kJ/mol
3. C/C=C(/F)C=O.N; reaction energy 63 ± 2 kJ/mol, Ea = 248 ± 2 kJ/mol
4. C/C(N)=C\C=O.F; reaction energy 0 ± 2 kJ/mol, Ea = 273 ± 2 kJ/mol
5. C=CC(F)C=O.N; reaction energy 81 ± 2 kJ/mol, Ea = 308 ± 2 kJ/mol
6. CC(N)/C(F)=C\O; reaction energy 28 ± 2 kJ/mol, Ea = 310 ± 2 kJ/mol

* * *

CCO/C(O)=C\Br
1. CCOC(=O)CBr; reaction energy -118 ± 2 kJ/mol, Ea = 176 ± 2 kJ/mol
2. CCO.O=C=CBr; reaction energy 73 ± 2 kJ/mol, Ea = 178 ± 2 kJ/mol

* * *

SC1CN2CSN1C2
1. [S-]C1CN2CS[NH+]1C2; reaction energy 97 ± 2 kJ/mol, Ea = 146 ± 2 kJ/mol
2. CN1CSN(C=S)C1; reaction energy 4 ± 2 kJ/mol, Ea = 304 ± 2 kJ/mol
3. S=CCN1CNSC1; reaction energy 51 ± 2 kJ/mol, Ea = 338 ± 2 kJ/mol

* * *

C=NBC(C)=O
1. C#[N+][BH2-]C(C)=O; reaction energy 69 ± 2 kJ/mol, Ea = 175 ± 2 kJ/mol
2. C=[NH+][BH-]1OC1=C; reaction energy 83 ± 2 kJ/mol, Ea = 244 ± 2 kJ/mol
3. B=NC.C=C=O; reaction energy 88 ± 2 kJ/mol, Ea = 266 ± 2 kJ/mol
4. C=NBC(=C)O; reaction energy 18 ± 2 kJ/mol, Ea = 271 ± 2 kJ/mol
5. O=C1BNCC1; reaction energy -98 ± 2 kJ/mol, Ea = 402 ± 2 kJ/mol